Computed activation energies (gas phase, no zero-point energy; relative to the pair in contact; from a machine-learned potential, ±0.9 kcal/mol)

# C=[N+]([O-])[O-].CC(=O)/C=C/C(F)F
→ CC([O-])(/C=C/C(F)F)C[N+](=O)[O-]: Ea = 9 kcal/mol
→ C/C([O-])=C/C(C[N+](=O)[O-])C(F)F: Ea = 12 kcal/mol
→ C=[N+]([O-])OC(/C=C(/C)[O-])C(F)F: Ea = 12 kcal/mol
→ C=C([O-])/C=C/C(F)F.C[N+](=O)[O-]: Ea = 26 kcal/mol
→ C/C([O-])=C/C=C(F)F.C=[N+]([O-])O: Ea = 31 kcal/mol
→ C/C([O-])=C/C=C/F.O=[N+]([O-])CF: Ea = 55 kcal/mol